Isomers by computed energy, kJ/mol (gas phase, electronic energies; best shapes found; from a machine-learned potential, ±3 kJ/mol)

CCC1(SCl)CCOC1  0
C=CC(CC)(CO)SCl  42
CC[C@@]1(SCl)CO[C@@H]1C  63

C/C(=C\Br)C(C=O)=C(N)N  0
C[C@@H]1C(=C(N)N)C(=O)[C@@H]1Br  9
C/C(=C\Br)C(=C=O)C(N)N  89
C/C(=C\Br)C1=C(O)NC1N  128

CO/C=C/CC(F)=S  0
COC1=C(S)CC1F  41
CO[C@@H]1C(=S)C[C@@H]1F  57
CO[C@@H]1C(S)=C[C@@H]1F  61

C=C(C)C1(Cl)C=C(F)OCN1  0
C[C@@H]1COCN[C@]1(Cl)C#CF  171
C=C(C)C(Cl)(C#CF)NCO  218

CNCOC(C)(CBr)CC#N  0
CNCO[C@@]1(C)C[C]N[C@@H]1Br  165
CNCOC1(CBr)C[C]NC1  171

C[C@@H](C#N)[C@]1(C)CCC1=O  0
C=C(CCC=O)C(C)C#N  22
C[C@@H](C#N)[C@]1(C)C[C@H]1C=O  31
C[C@H]1C(=N)OC2=CC[C@]21C  119

ClC1=CN=CC1SC1=CSC1  0
C=C(C=S)[SH+][c-]1cncc1Cl  126
Clc1cnc[c-]1[SH+]C1=CSC1  135
ClC1=C2[SH+][C-]3CSC3C2N=C1  224

C[C@@H]1CCN[C@H]1F  0
C[C@H]1NCC[C@@H]1F  28
CC(C=N)CCF  57
CCCC/N=C/F  57
C=NC(F)C(C)C  59
C[C@H](F)[C@@H]1CCN1  105
C[C@@H]1[CH-]C[NH2+][C@H]1F  323

C=C1CCOC(CSC)=N1  0
CS/C=C1/N=C(C)CCO1  18
C=C1CCO/C(=C\SC)N1  51
C=C(CCO)N=C=CSC  142

CC(=O)OC(C)OC(C)=O  0
CC(=O)OCCOC(C)=O  22
CC(=O)OC1(C)OCCO1  73
C=C(O)OCCOC(C)=O  141